Computed reactions and barriers (electronic energies, gas phase; reactants and products apart; from a machine-learned potential, ±2 kJ/mol)

N#C/[CH:2]=[CH:1]/N.[N+](#[CH:3])[O-:4]>>N#C[C@H:2]1[C@H:1](N)[O:4]N=[CH:3]1
formed C1-O4, C2-C3
ΔE -163 kJ/mol, barrier 54 kJ/mol

N#C/[CH:1]=C/[NH2:2].[N+](#[CH:3])[O-:4]>>N#C[CH:1](C=[NH:2])/[CH:3]=N\[OH:4]
broken N2-H5; formed C1-C3, H5-O4
ΔE -108 kJ/mol, barrier 58 kJ/mol

N#C/[CH:1]=C/N.[N+](#[CH:2])[O-:3]>>N#C/[C:1](=C/N)[O:3]N=[CH2:2]
broken C1-H4; formed C1-O3, H4-C2
ΔE -82 kJ/mol, barrier 182 kJ/mol

N#C/[CH:2]=[CH:1]/C=O.[N+](#[CH:3])[O-:4]>>N#C[C@H:2]1[C@H:1](C=O)[CH:3]=N[O:4]1
formed C1-C3, C2-O4
ΔE -154 kJ/mol, barrier 51 kJ/mol

CO/[CH:1]=[CH:2]\C#N.[N+](#[CH:3])[O-:4]>>CO[C@H:1]1[C@@H:2](C#N)[CH:3]=N[O:4]1
formed C1-O4, C2-C3
ΔE -179 kJ/mol, barrier 52 kJ/mol

FC(F)(F)/C=C\[C:1]#[N:2].[N+](#[CH:3])[O-:4]>>FC(F)(F)/C=C\[c:1]1[n:2][cH:3]n[o:4]1
formed C1-O4, N2-C3
ΔE -223 kJ/mol, barrier 59 kJ/mol

N#C/[CH:2]=[CH:1]\C(F)(F)F.[O-][N+]#[CH:3]>>N#C[CH2:2][CH:1](C(F)(F)F)[C:3]#[N+][O-]
broken C3-H4; formed C1-C3, C2-H4
ΔE -111 kJ/mol, barrier 310 kJ/mol

N#C/[CH:2]=[CH:1]\O.[N+](#[CH:3])[O-:4]>>N#C[C@@H:2]1[C@H:1](O)[O:4]N=[CH:3]1
formed C1-O4, C2-C3
ΔE -165 kJ/mol, barrier 65 kJ/mol

C#[N+:3][O-:4].N#C/[CH:2]=[CH:1]\O>>[CH][N:3]1[C@H:2](C#N)[C@H:1](O)[O:4]1
formed C1-O4, C2-N3
ΔE 104 kJ/mol, barrier 216 kJ/mol

O/[CH:1]=C\C#[N:2].[O-][N+]#[CH:3]>>[O-][N+]#[C:3][CH:1](O)C=C=[NH:2]
broken C3-H4; formed C1-C3, N2-H4
ΔE 37 kJ/mol, barrier 238 kJ/mol

N#C/C=C/CC[OH:1].[N+](#[CH:2])[O-:3]>>N#C/C=C/CC[O:1]/[CH:2]=N\[OH:3]
broken O1-H4; formed O1-C2, H4-O3
ΔE -113 kJ/mol, barrier 116 kJ/mol

N#C/[CH:2]=[CH:1]\S.[N+](#[CH:3])[O-:4]>>N#C[C@@H:2]1[C@H:1](S)[O:4]N=[CH:3]1
formed C1-O4, C2-C3
ΔE -149 kJ/mol, barrier 63 kJ/mol

S/C=C\[C:1]#[N:2].[N+](#[CH:3])[O-:4]>>S/C=C\[c:1]1[n:2][cH:3]n[o:4]1
formed C1-O4, N2-C3
ΔE -234 kJ/mol, barrier 65 kJ/mol

N#C/C=C\[SH:1].[O-][N+]#[CH:2]>>N#C/C=C\[SH+:1]/[CH:2]=N\[O-]
formed S1-C2
ΔE 76 kJ/mol, barrier 91 kJ/mol

C#[N+:2][O-:3].N#C/C=C\[SH:1]>>C#[N:2].N#C/C=C\[SH:1]=[O:3]
broken N2-O3; formed S1-O3
ΔE -75 kJ/mol, barrier 223 kJ/mol

N#C/[CH:2]=[CH:1]\c1ccncc1.[N+](#[CH:3])[O-:4]>>N#C[C@@H:2]1[C@H:1](c2ccncc2)[O:4]N=[CH:3]1
formed C1-O4, C2-C3
ΔE -159 kJ/mol, barrier 54 kJ/mol